Easiest computed reactions found for O/C=C\O, by partner (gas phase, electronic energies; reactants and products apart)

| partner | products | barrier (kJ/mol) | reaction energy (kJ/mol) |
|---|---|---|---|
| 1,3-butadiene | C=C[C@H](C)[C@H](O)C=O | 98 ± 1 | -130 ± 1 |
| boron trifluoride | O=CC([OH2+])[B-](F)(F)F | 69 ± 2 | 52 ± 2 |
| hydrogen peroxide | O.O=CC(O)O | 93 ± 1 | -319 ± 1 |
| methanethiol | CSC(O)CO | 185 ± 2 | -91 ± 2 |
| hydrogen bromide | Br.O=CCO | 55 ± 1 | -29 ± 2 |
| methanol | COC(O)CO | 204 ± 1 | -97 ± 1 |